Calculated reactions, lowest barriers found (gas phase, electronic energies; products apart, ions in contact; closed-shell steps only)

reaction, barrier, reaction energy (kJ/mol)
CN(C)N1CC=C=C([SiH3])C1=O -> CN(C)N1CC=CC(=[SiH2])C1=O | 157 ± 3 | -130 ± 3
COC([O-])(/C=C/C#N)OC -> COC(=O)C([CH-]C#N)OC | 48 ± 3 | 22 ± 3
COC([O-])(/C=C/C#N)OC -> C=O.CO/C([O-])=C/CC#N | 97 ± 3 | -2 ± 3
COC([O-])(/C=C/C#N)OC -> COC(O)(/[C-]=C/C#N)OC | 199 ± 3 | 131 ± 3
CC[C@H]1C[C@]1(O)CCO -> CCC(C)C(=O)CCO | 277 ± 2 | -90 ± 2
CC[C@H]1C[C@]1(O)CCO -> CC/C(C)=C(\O)CCO | 288 ± 2 | -54 ± 2
CC[C@H]1C[C@]1(O)CCO -> CCC1C=C1CCO.O | 347 ± 2 | 148 ± 2
CC[C@H]1C[C@]1(O)CCO -> C=O.CC[C@H]1C[C@@]1(C)O | 391 ± 2 | 74 ± 2
C=C=NC1(C)CC(Br)=N1 -> CC1=NC(Br)(CC#N)C1 | 113 ± 3 | -128 ± 3
C=C=NC1(C)CC(Br)=N1 -> C=C=N/C(C)=N/C(=C)Br | 140 ± 3 | -10 ± 3
C=C=NC1(C)CC(Br)=N1 -> CC#N.CC1=CC(Br)=N1 | 229 ± 3 | 118 ± 3
CC1=NCN(C)C(C)C1 -> CC1=CC(C)[NH+](C)C[N-]1 | 248 ± 3 | 158 ± 3
CC1=NCN(C)C(C)C1 -> C=N[C@H](C)C[C@@H](C)N=C | 284 ± 3 | 75 ± 3
CC1=NCN(C)C(C)C1 -> C=C1CC(C)N(C)CN1 | 286 ± 3 | 32 ± 3
CC1=NCN(C)C(C)C1 -> C=NC(C)C/C(C)=N/C | 295 ± 3 | 66 ± 3
CC1=NCN(C)C(C)C1 -> C=CC/C(C)=N\CNC | 309 ± 3 | 96 ± 3
CC1=NCN(C)C(C)C1 -> C=NC(=C)CC(C)NC | 328 ± 3 | 97 ± 3
CC1=NCN(C)C(C)C1 -> CC1=CC(C)N(C)CN1 | 333 ± 3 | 23 ± 3
CC1=NCN(C)C(C)C1 -> C=NC(C)C/C(C)=N\C | 386 ± 3 | 70 ± 3
O[C@H]1NN[C@H]1Cl -> Cl.OC1C=NN1 | 148 ± 2 | 66 ± 2
O[C@H]1NN[C@H]1Cl -> NNC(Cl)C=O | 180 ± 2 | -45 ± 2
O[C@H]1NN[C@H]1Cl -> N=CCl.N=CO | 203 ± 9 | -92 ± 2
O[C@H]1NN[C@H]1Cl -> Cl.O=C1CNN1 | 226 ± 2 | -13 ± 2
O[C@H]1NN[C@H]1Cl -> Cl.[CH]NNC=O | 249 ± 2 | 128 ± 2
NC1OC(=CO)O1 -> NC=O.O=C=CO | 71 ± 2 | -5 ± 2
N#C/C(=C/S)C1=CC1 -> N#CC(C=S)=C1CC1 | 91 ± 2 | -59 ± 2
N#C/C(=C/S)C1=CC1 -> C=C/C=C(\C#N)C=S | 132 ± 2 | -145 ± 2
N#C/C(=C/S)C1=CC1 -> CC=C=C(C#N)C=S | 140 ± 2 | -77 ± 2
C=C(C)C#CC(C)Br -> C=C(C)C(Br)=C=CC | 199 ± 9 | -1 ± 2
C=C(C)C#CC(C)Br -> CC(C)=C=C=C(C)Br | 288 ± 2 | 24 ± 2
C=C(C)C#CC(C)Br -> CC(C)=C=C1CC1Br | 334 ± 2 | 79 ± 2
OC1CCC(F)(F)O1 -> O=CCCC(O)(F)F | 199 ± 2 | 15 ± 2
OC1CCC(F)(F)O1 -> F.OC1CC=C(F)O1 | 259 ± 2 | 127 ± 2
OC1CCC(F)(F)O1 -> O/C=C/CC(O)(F)F | 285 ± 2 | 54 ± 2
OC1CCC(F)(F)O1 -> FC1(F)CC=CO1.O | 306 ± 2 | 88 ± 2
OC1CCC(F)(F)O1 -> O=C1CCC(F)(F)O1.[H][H] | 367 ± 2 | 62 ± 2
OC1CCC(F)(F)O1 -> CCC(F)(F)OC=O | 377 ± 2 | 7 ± 2
OC1CCC(F)(F)O1 -> O=C(O)CCC(F)F | 431 ± 9 | -30 ± 2
C=N/C=C(/Br)C(C)(F)F -> CC(F)(F)C1(Br)C=NC1 | 157 ± 3 | 3 ± 3
C=N/C=C(/Br)C(C)(F)F -> C/C(F)=C(Br)\C=N/CF | 200 ± 3 | 27 ± 3
C=N/C=C(/Br)C(C)(F)F -> C/C(F)=C(Br)/C=N\CF | 200 ± 3 | 25 ± 3
C=N/C=C(/Br)C(C)(F)F -> C=N/C=C(/Br)C(=C)F.F | 274 ± 3 | 88 ± 3
NCSC1(Br)OC(=O)O1 -> NCSC(=O)Br.O=C=O | 99 ± 3 | -141 ± 3